Easiest reactions found, calculated (gas phase, no zero-point energy; reactants and products apart; closed-shell steps only; machine-learned potential)

From CC(CC(=O)C(=O)Cl)NS
  CC1CC(=O)C(=O)N1S.Cl   energy change -6.1 ± 0.7 kcal/mol, activation energy 18.1 ± 0.7 kcal/mol  (loss of hydrogen chloride)
  C[C@H]1C[C@@](O)(C(=O)Cl)SN1   energy change -12.6 ± 0.7 kcal/mol, activation energy 33.9 ± 0.7 kcal/mol
  CC(/C=C(\O)C(=O)Cl)NS   energy change 1.8 ± 0.7 kcal/mol, activation energy 52.7 ± 0.7 kcal/mol
  CC(C)NSC(=O)C(=O)Cl   energy change -7.5 ± 0.7 kcal/mol, activation energy 81.6 ± 0.7 kcal/mol


From BrC1CC=CC1.C=C1CC1(C)Br
  C[C@]1(Br)C[C@H]1C[C@H]1C=C[C@H](Br)C1   energy change -37.3 ± 0.8 kcal/mol, activation energy 31.3 ± 0.8 kcal/mol  (addition)
  C/C(Br)=C1/C[C@H]2C[C@H](Br)C[C@H]2C1   energy change -61.1 ± 0.8 kcal/mol, activation energy 43.0 ± 2.2 kcal/mol


From C=COC(C)C(=O)/C=C(/C)Br
  C=CO/C(C)=C(O)\C=C(\C)Br   energy change 12.0 ± 0.8 kcal/mol, activation energy 69.8 ± 0.8 kcal/mol  ([1,3] hydrogen shift)
  CC1=C(/C=C(/C)Br)OC(C)O1   energy change -8.4 ± 0.8 kcal/mol, activation energy 70.0 ± 0.8 kcal/mol
  Br.C=C=CC(=O)C(C)OC=C   energy change 32.1 ± 0.8 kcal/mol, activation energy 70.5 ± 0.8 kcal/mol  (loss of hydrogen bromide)


From COC#C/C(N)=C\C#N
  COC1=C=C(N)C=C=N1   energy change 27.9 ± 2.1 kcal/mol, activation energy 35.5 ± 0.6 kcal/mol  (ring closure (ring of 6))


From CCCC/N=C/CO
  CCCCNC1CO1   energy change 17.1 ± 0.6 kcal/mol, activation energy 45.7 ± 0.6 kcal/mol
  CCCCN/C=C/O   energy change 7.9 ± 0.6 kcal/mol, activation energy 70.2 ± 0.6 kcal/mol  ([1,3] hydrogen shift)
  C=C=NCCCC.O   energy change 19.2 ± 0.6 kcal/mol, activation energy 85.6 ± 0.6 kcal/mol  (loss of water)
  C=C/N=C/CCC.O   energy change 10.6 ± 0.6 kcal/mol, activation energy 94.6 ± 0.6 kcal/mol  (loss of water)
  C=NCCCC.C=O   energy change 25.5 ± 0.6 kcal/mol, activation energy 101.0 ± 0.6 kcal/mol  (loss of formaldehyde)


From C/N=C(/C#N)CC(C)Br
  Br.C/C=C/C(C#N)=N\C   energy change 17.4 ± 0.7 kcal/mol, activation energy 54.4 ± 0.6 kcal/mol  (loss of hydrogen bromide)
  Br.C=CC/C(C#N)=N\C   energy change 23.9 ± 0.7 kcal/mol, activation energy 58.6 ± 0.6 kcal/mol  (loss of hydrogen bromide)
  C=C(C)Br.CN=C=C=N   energy change 69.0 ± 0.6 kcal/mol, activation energy 78.8 ± 0.7 kcal/mol


From C=CC(C)(CSC)C(C)C
  C/C=C(/C)CSC.C=CC   energy change 18.7 ± 0.7 kcal/mol, activation energy 58.1 ± 0.7 kcal/mol  (loss of propene)
  C/C=C(\C)CSC.C=CC   energy change 20.4 ± 0.7 kcal/mol, activation energy 58.6 ± 0.7 kcal/mol  (loss of propene)
  CSC[C@]1(C)[C@@H](C)C[C@H]1C   energy change -1.9 ± 0.7 kcal/mol, activation energy 97.2 ± 0.7 kcal/mol
  CSC[C@]1(C)CCC[C@H]1C   energy change -17.5 ± 0.7 kcal/mol, activation energy 103.3 ± 0.7 kcal/mol


From C=CC(F)(Br)C(=C)N
  Br.N=C1CCC=C1F   energy change -5.3 ± 0.6 kcal/mol, activation energy 38.3 ± 0.6 kcal/mol  (loss of hydrogen bromide)
  C[C@H]1CC(=N)[C@@]1(F)Br   energy change -2.3 ± 0.6 kcal/mol, activation energy 58.5 ± 0.6 kcal/mol
  C=CC(F)(Br)C(C)=N   energy change -4.4 ± 0.6 kcal/mol, activation energy 65.7 ± 0.6 kcal/mol  ([1,3] hydrogen shift)
  C=C=C(Br)C(=C)N.F   energy change 22.3 ± 0.6 kcal/mol, activation energy 68.6 ± 0.6 kcal/mol  (loss of hydrogen fluoride)
  N=C1CCCC1(F)Br   energy change -20.4 ± 0.6 kcal/mol, activation energy 70.4 ± 2.1 kcal/mol
  C#CN.C/C=C(/F)Br   energy change 43.9 ± 0.6 kcal/mol, activation energy 78.2 ± 0.6 kcal/mol
  C=C=N.C=CC(F)Br   energy change 29.7 ± 0.6 kcal/mol, activation energy 112.7 ± 0.6 kcal/mol